Calculated reaction energies (electronic energies, gas phase; reactants and products apart; machine-learned potential, ±0.5 kcal/mol)

reactant: Br.[SiH3]CN=C=S
product: [SiH3]C/N=C(/S)Br
reaction energy: -1.9 kcal/mol

reactant: Br.[SiH3]CN=C=S
product: [SiH3]CNC(=S)Br
reaction energy: -9.8 kcal/mol

reactant: Br.[SiH3]CN=C=S
product: S=C=NC[SiH2]Br.[H][H]
reaction energy: -18.9 kcal/mol